Isomers, calculated energies in kcal/mol (gas phase, no zero-point energy; best shapes found)

| isomer | energy |
|---|---|
| CC1O[SiH2]CC[SiH2]1 | 0.0 |
| C[C@@H]1O[Si@@H]1CC[SiH3] | 34.1 ± 0.5 |
| CC(=O)[SiH2]CC[SiH3] | 37.6 ± 0.5 |
| C=C(O)[SiH2]CC[SiH3] | 43.7 ± 0.5 |
| C[C@@]1(O)[SiH2]C[C@@H]1[SiH3] | 48.9 ± 0.5 |
| C/C(O)=[SiH]/CC[SiH3] | 67.2 ± 0.5 |
| C/C=[O+]/[SiH-]CC[SiH3] | 71.3 ± 2.1 |

| isomer | energy |
|---|---|
| CCC(=S)CCl | 0.0 |
| C=C(S)C(C)Cl | 0.3 ± 0.4 |
| C/C=C(/S)CCl | 1.9 ± 0.4 |

| isomer | energy |
|---|---|
| CC1=N[C@@H](N)C[C@H]1C | 0.0 |
| CC(C)=C(C)/N=C/N | 12.6 ± 0.6 |
| C=C1C[C@@H](N)N[C@@H]1C | 14.5 ± 0.6 |
| C=C(C)C(C)/N=C/N | 15.7 ± 0.6 |
| C=C(C)C(C)NC=N | 15.7 ± 0.6 |

| isomer | energy |
|---|---|
| C#CCOC(=O)NC | 0.0 |
| C#CCON(C)C=O | 53.8 ± 0.6 |
| CN1OC=C=CC1O | 76.9 ± 0.6 |

| isomer | energy |
|---|---|
| C=C(Cl)OC1=CC1 | 0.0 |
| C=C[C]OC(=C)Cl | 12.1 ± 0.5 |
| C[C-](Cl)[O+]=C1C=C1 | 56.3 ± 2.1 |

| isomer | energy |
|---|---|
| CC1(Br)OCCS1 | 0.0 |
| C[C@@H]1OC[C@@H](Br)S1 | 4.2 ± 0.5 |
| BrCC1OCCS1 | 4.8 ± 0.5 |
| BrC1COCCS1 | 5.7 ± 0.5 |
| C=CSC(Br)CO | 18.0 ± 0.5 |
| C=C(Br)SCCO | 18.8 ± 0.5 |
| C=COCC(S)Br | 23.4 ± 0.5 |